Lowest calculated barriers found (gas phase, no zero-point energy; reactants and products apart)

reactant: CO[C@@H]1O[C@@H](OC=O)CS1
product: COC1OC=CS1.O=CO
barrier: 188 ± 3 kJ/mol
reaction energy: +67 ± 3 kJ/mol

reactant: CO[C@@H]1O[C@@H](OC=O)CS1
product: COC(O)S/C=C/OC=O
barrier: 314 ± 3 kJ/mol
reaction energy: +64 ± 3 kJ/mol

reactant: CO[C@@H]1O[C@@H](OC=O)CS1
product: COC(CSC=O)OC=O
barrier: 318 ± 3 kJ/mol
reaction energy: -10 ± 3 kJ/mol

reactant: CO[C@@H]1O[C@@H](OC=O)CS1
product: CO[C@@H]1OC[C@@H](OC=O)S1
barrier: 336 ± 3 kJ/mol
reaction energy: +14 ± 3 kJ/mol

reactant: C=C1C(O)N1O.S=C=CS
product: C[C@@]1(C(=S)C=S)[C@@H](O)N1O
barrier: 76 ± 3 kJ/mol
reaction energy: -176 ± 3 kJ/mol

reactant: C=C1C(O)N1O.S=C=CS
product: C[C@@]1(C(=S)C=S)[C@H](O)N1O
barrier: 84 ± 3 kJ/mol
reaction energy: -177 ± 3 kJ/mol

reactant: C=C1C(O)N1O.S=C=CS
product: C=C1C(O/C(S)=C/S)N1O
barrier: 110 ± 3 kJ/mol
reaction energy: -67 ± 3 kJ/mol

reactant: C[C@@]1(F)CC[C@@H]2P[C@@]21Br
product: C[C@@]1(F)CC[C@@H](Br)C1=P
barrier: 151 ± 9 kJ/mol
reaction energy: -15 ± 3 kJ/mol

reactant: C[C@@]1(F)CC[C@@H]2P[C@@]21Br
product: CC1(F)CCC=C1PBr
barrier: 181 ± 9 kJ/mol
reaction energy: -96 ± 3 kJ/mol

reactant: C[C@@]1(F)CC[C@@H]2P[C@@]21Br
product: CC1(F)CCC(P)=C1Br
barrier: 201 ± 9 kJ/mol
reaction energy: -20 ± 3 kJ/mol

reactant: C[C@@]1(F)CC[C@@H]2P[C@@]21Br
product: C=C1CC[C@@H]2P[C@]12Br.F
barrier: 234 ± 3 kJ/mol
reaction energy: +67 ± 3 kJ/mol

reactant: C[C@@]1(F)CC[C@@H]2P[C@@]21Br
product: CC1=CC[C@@H]2P[C@]12Br.F
barrier: 234 ± 3 kJ/mol
reaction energy: +34 ± 3 kJ/mol

reactant: C[C@@]1(F)CC[C@@H]2P[C@@]21Br
product: C[C@@]1(F)CC=C[C@@]1(P)Br
barrier: 239 ± 3 kJ/mol
reaction energy: -4 ± 3 kJ/mol

reactant: CC1(CN)C=CSC1
product: C=N.CC1=CCSC1
barrier: 228 ± 2 kJ/mol
reaction energy: +94 ± 2 kJ/mol

reactant: CC1(CN)C=CSC1
product: C=N.CC1C=CSC1
barrier: 426 ± 3 kJ/mol
reaction energy: +100 ± 2 kJ/mol